Loss of hydrogen bromide: 10 computed examples (gas phase, no zero-point energy; products apart; closed-shell steps only; from a machine-learned potential)

(barrier, reaction energy; eV)
C[C@@H]1C[C@H](C)C(P)=C[C@H]1Br → Br.CC1=C(P)C=CC(C)C1: 1.57 ± 0.03, +0.79 ± 0.03
C/C=C/[C@@](O)(Br)[C@@H](Br)CC → Br.C=C/C=C(\O)C(Br)CC: 1.65 ± 0.03, +0.81 ± 0.03
CC[C@@](C)(Cl)[C@@H](C)Br → Br.C=CC(C)(Cl)CC: 2.44 ± 0.02, +1.00 ± 0.03
CC(C)C(N)(O)CBr → Br.CC(C)CC(N)=O: 2.35 ± 0.03, -0.19 ± 0.03
COCC#CCBr → Br.C=C=C=COC: 2.28 ± 0.02, +0.89 ± 0.02
CN/C(Br)=C/CO → Br.CN=C=CCO: 1.44 ± 0.02, +0.99 ± 0.02
C/N=C(/CC(C)O)C(=O)Br → Br.C=NC(=C=O)CC(C)O: 2.09 ± 0.03, +1.41 ± 0.03
C/C(Br)=C(\Br)C(C)(C)C → Br.C=C=C(Br)C(C)(C)C: 2.71 ± 0.03, +1.08 ± 0.03
C/C(Br)=C(\Br)C(C)(C)C → Br.CC(C)(C)C1=C(Br)C1: 3.29 ± 0.03, +1.89 ± 0.03
C[SiH2]C(=O)Br → Br.C[SiH]=C=O: 1.75 ± 0.02, +1.66 ± 0.02